Isomers, calculated energies in kcal/mol (electronic energies, gas phase; best shapes found; from a machine-learned potential)

CCC1=CO/C(=N/C)C1(C)Cl  0.0
CC/C(C=O)=C(C)/C(Cl)=N/C  2.6 ± 0.8
CC/C(C=O)=C(C)\C(Cl)=N\C  3.5 ± 0.8
CCC1=COC1(C)/C(Cl)=N/C  25.7 ± 0.8

---

C[C@H]1O[C@@H](C)[C@@H](S)O1  0.0
C[C@H]1O[C@H](C)[C@@H](S)O1  0.4 ± 0.6
C=C[C@@H](S)O[C@@H](C)O  10.8 ± 0.6

---

C=NSC(C)/C(C)=C\C(P)=S  0.0
C=NSC(C)/C(C)=C\C(=P)S  0.5 ± 0.8
C=NS[C@@H](C)[C@H](C)C1=C(S)P1  12.3 ± 0.8
C=NSC(C)C(C)=C=C(P)S  12.6 ± 0.8
C/C=C(C)\C(CN=S)=C(/P)S  15.9 ± 2.1

---

C/[N+](=C/CC(=O)O)[B-](F)(F)F  0.0
C/[N+](=C/C=C(O)O)[B-](F)(F)F  12.8 ± 0.8
CN(B(F)F)C(F)CC(=O)O  20.4 ± 0.8